Calculated barriers for different R in [R]c1ccco1 with methoxide (hydrogen transfer between molecules) (electronic energies, gas phase; relative to the pair in contact; lowest routes found; machine-learned potential)

R = dimethylamino: CN(C)c1ccco1.C[O-] → CN(C)c1[c-]cco1.CO

barrier, kJ/mol
C[O-].N#Cc1ccco1 → CO.N#Cc1[c-]cco1: 13 ± 3
Brc1ccco1.C[O-] → Brc1[c-]cco1.CO: 15 ± 2
CC(C)c1ccco1.C[O-] → CC(C)c1[c-]cco1.CO: 18 ± 2
CP(C)c1ccco1.C[O-] → CO.CP(C)c1[c-]cco1: 19 ± 3
C[O-].[SiH3]c1ccco1 → CO.[SiH3]c1[c-]cco1: 20 ± 2
C[O-].Clc1ccc(-c2ccco2)cc1 → CO.Clc1ccc(-c2[c-]cco2)cc1: 23 ± 4
C=C(C)c1ccco1.C[O-] → C=C(C)c1[c-]cco1.CO: 25 ± 2
C[O-].FC(F)c1ccco1 → CO.FC(F)c1[c-]cco1: 25 ± 3
C[O-].c1ccc(-c2ccco2)cc1 → CO.[c-]1ccoc1-c1ccccc1: 26 ± 2
C[O-].Cc1ccco1 → CO.Cc1[c-]cco1: 26 ± 1
C[O-].c1ccoc1 → CO.[c-]1ccoc1: 26 ± 1
C[O-].Nc1ccc(-c2ccco2)cc1 → CO.Nc1ccc(-c2[c-]cco2)cc1: 27 ± 4
CC(C)(C)c1ccco1.C[O-] → CC(C)(C)c1[c-]cco1.CO: 30 ± 2
CN(C)c1ccco1.C[O-] → CN(C)c1[c-]cco1.CO: 35 ± 3